Calculated reactions, lowest barriers found (electronic energies, gas phase; reactants and products apart; closed-shell steps only)

C[BH2-]/[NH+]=C/C
- CBNCC: barrier 104 ± 2 kJ/mol   energy change -134 ± 1 kJ/mol
- BNC(C)C: barrier 171 ± 2 kJ/mol   energy change -102 ± 1 kJ/mol
- C[BH-]1[NH2+]C1C: barrier 260 ± 2 kJ/mol   energy change -19 ± 2 kJ/mol
C=N.CO
- COCN: barrier 167 ± 1 kJ/mol   energy change -82 ± 1 kJ/mol
- C=NC.O: barrier 341 ± 2 kJ/mol   energy change -45 ± 1 kJ/mol
C#CC=N.c1ccoc1
- C#C[C@H]1N[C@H]2C=C[C@@H]1O2: barrier 93 ± 3 kJ/mol   energy change -10 ± 3 kJ/mol
- N=CC1=C[C@H]2C=C[C@@H]1O2: barrier 106 ± 3 kJ/mol   energy change -67 ± 3 kJ/mol
- C1=CN[C@H]2OC=C[C@H]2C=1: barrier 167 ± 3 kJ/mol   energy change 5 ± 3 kJ/mol
- N=C=C=CC1C=COC1: barrier 181 ± 3 kJ/mol   energy change -7 ± 3 kJ/mol
- N=CC#CC1C=CCO1: barrier 186 ± 3 kJ/mol   energy change -16 ± 3 kJ/mol
- C#CC(=N)C1C=CCO1: barrier 223 ± 3 kJ/mol   energy change -32 ± 3 kJ/mol
- C#C/C=N\C1C=CCO1: barrier 254 ± 3 kJ/mol   energy change -7 ± 3 kJ/mol
N#CC(Br)Br
- BrC1=NC1Br: barrier 281 ± 9 kJ/mol   energy change 133 ± 1 kJ/mol
- BrC1(Br)C=N1: barrier 349 ± 2 kJ/mol   energy change 147 ± 1 kJ/mol
C=N/C(C)=C\S
- C/N=C(/C)C=S: barrier 114 ± 2 kJ/mol   energy change -1 ± 2 kJ/mol
- CC1=NCC1S: barrier 175 ± 2 kJ/mol   energy change 1 ± 2 kJ/mol
- CC1=NCSC1: barrier 190 ± 2 kJ/mol   energy change -103 ± 2 kJ/mol
CC(C)(N)C(=O)CCl
- CC1(C)NC1(O)CCl: barrier 245 ± 2 kJ/mol   energy change 69 ± 2 kJ/mol
- C=C(C)C(=O)CCl.N: barrier 277 ± 2 kJ/mol   energy change 65 ± 2 kJ/mol
- C[C@]1(N)C[C@@]1(O)CCl: barrier 365 ± 9 kJ/mol   energy change 67 ± 2 kJ/mol